Calculated reactions, lowest barriers found (electronic energies, gas phase; products apart; machine-learned potential)

C=NC[C@H]1C[C@]1(O)S
* O=C(S)C1CCNC1, ΔE -1.64 ± 0.02 eV, barrier 2.05 ± 0.03 eV
* C=NCC1CC1=S.O, ΔE 0.97 ± 0.02 eV, barrier 2.11 ± 0.02 eV  (loss of water)
* S[C@@]12C[C@@H]1CNCO2, ΔE -0.33 ± 0.02 eV, barrier 2.12 ± 0.03 eV
* C=NCC(C)C(O)=S, ΔE -1.06 ± 0.02 eV, barrier 2.41 ± 0.02 eV
* C=NCC(C)C(=O)S, ΔE -1.15 ± 0.02 eV, barrier 2.52 ± 0.09 eV
* C=NCC1CC1=O.S, ΔE 1.13 ± 0.02 eV, barrier 2.62 ± 0.02 eV  (loss of hydrogen sulfide)
* C=NCCCC(O)=S, ΔE -0.99 ± 0.02 eV, barrier 2.73 ± 0.02 eV
* C=NCCCC(=O)S, ΔE -1.09 ± 0.02 eV, barrier 2.76 ± 0.09 eV

---

C=C1NC=CC(C)N1C
* CC1=NC=CC(C)N1C, ΔE -0.45 ± 0.03 eV, barrier 2.29 ± 0.03 eV  ([1,3] hydrogen shift)
* C=C1[N-]C=CC(C)[NH+]1C, ΔE 1.29 ± 0.03 eV, barrier 2.77 ± 0.03 eV  (hydrogen shift)
* C=NC(=C)NC/C=C\C, ΔE 0.84 ± 0.03 eV, barrier 2.86 ± 0.03 eV
* C.C=C1N=CC=CN1C, ΔE 0.25 ± 0.03 eV, barrier 3.43 ± 0.03 eV  (loss of methane)

---

C[C@H]1[C@H](Br)[C@]1(F)N=C=O
* C/C=C/C(F)=N\C(=O)Br, ΔE -0.49 ± 0.03 eV, barrier 1.53 ± 0.03 eV
* C/C=C/C(F)(Br)N=C=O, ΔE -0.48 ± 0.03 eV, barrier 1.67 ± 0.09 eV
* C[C@@H]1C(=O)N=C(F)[C@H]1Br, ΔE -0.95 ± 0.03 eV, barrier 2.26 ± 0.03 eV  ([1,3] shift of a group)
* C=CC(Br)/C(F)=N/C=O, ΔE 0.13 ± 0.03 eV, barrier 2.69 ± 0.03 eV
* CC1C(Br)=C1N=C=O.F, ΔE 1.55 ± 0.03 eV, barrier 3.30 ± 0.03 eV  (loss of hydrogen fluoride)
* CC1=C(F)C1Br.N#CO, ΔE 2.71 ± 0.03 eV, barrier 3.59 ± 0.03 eV
* C[C@]1(F)[C@H](Br)[C@H]1N=C=O, ΔE 0.02 ± 0.03 eV, barrier 4.62 ± 0.03 eV